Loss of isocyanic acid, calculated (gas phase, no zero-point energy; products apart; closed-shell steps only; ±0.6 kcal/mol)

reaction energy in kcal/mol
N#COC1(Cl)COO1 → ClC1=COO1.N=C=O: -2.4
CCC(Br)OC#N → C/C=C\Br.N=C=O: -8.6
NC(=O)/N=N\CO → N=C=O.N=NCO: 8.2
CCC1C(OC)=C1OC#N → CCC1=C=C1OC.N=C=O: -7.5
C=CC(C)(C#N)OC=N → C/C=C(\C)C#N.N=C=O: -17.9
N=C(O)NOP(F)C(O)O → N=C=O.NOP(F)C(O)O: 6.1
CP(N=C=O)O/C=N/N → C=PO/C=N/N.N=C=O: 39.0
CC(CF)C(N)=O → CCCF.N=C=O: 16.8
COOCC(N)=O → COOC.N=C=O: 16.5